Computed reactions, easiest found (electronic energies, gas phase; products apart; ±0.6 kcal/mol)

reactant: C1=C2CCCCN2C1
product: C=CC1=NCCCC1
barrier: 30 kcal/mol
reaction energy: -20 kcal/mol

reactant: C1=C2CCCCN2C1
product: C=CCCC1=NCC1
barrier: 64 kcal/mol
reaction energy: 7 kcal/mol

reactant: C1=C2CCCCN2C1
product: [CH-]1CCCC2=[N+]1CC2
barrier: 68 kcal/mol
reaction energy: 24 kcal/mol

reactant: C1=C2CCCCN2C1
product: C=CCCC1=CCN1
barrier: 78 kcal/mol
reaction energy: 17 kcal/mol

reactant: C1=C2CCCCN2C1
product: C1=C2[CH-]CCC[NH+]2C1
barrier: 79 kcal/mol
reaction energy: 49 kcal/mol

reactant: CC1NC(C(=O)N(C)O)=CS1
product: C/C=[NH+]\C(=C/[S-])C(=O)N(C)O
barrier: 21 kcal/mol
reaction energy: 16 kcal/mol

reactant: CC1NC(C(=O)N(C)O)=CS1
product: CC1N/C(=C(\[O-])[N+](C)=O)CS1
barrier: 29 kcal/mol
reaction energy: 15 kcal/mol

reactant: CC1NC(C(=O)N(C)O)=CS1
product: C=NC(=O)C1=CSC(C)N1.O
barrier: 68 kcal/mol
reaction energy: -17 kcal/mol

reactant: N/C=C/C(=S)CCN
product: NC1C=C(S)CCN1
barrier: 55 kcal/mol
reaction energy: -3 kcal/mol

reactant: N/C=C/C(=S)CCN
product: N=C/C=C(/S)CCN
barrier: 62 kcal/mol
reaction energy: 7 kcal/mol

reactant: N/C=C/C(=S)CCN
product: N=CCC(=S)CCN
barrier: 62 kcal/mol
reaction energy: 8 kcal/mol

reactant: N/C=C/C(=S)CCN
product: NCC1NCCC1=S
barrier: 73 kcal/mol
reaction energy: 0 kcal/mol

reactant: N/C=C/C(=S)CCN
product: NC1CC(=S)CCN1
barrier: 75 kcal/mol
reaction energy: -7 kcal/mol

reactant: CC[C@]1(OC)O[C@@H]1Cl
product: CCC(Cl)(C=O)OC
barrier: 24 kcal/mol
reaction energy: -17 kcal/mol

reactant: CC[C@]1(OC)O[C@@H]1Cl
product: CCC(=O)C(Cl)OC
barrier: 54 kcal/mol
reaction energy: -20 kcal/mol

reactant: CC[C@]1(OC)O[C@@H]1Cl
product: CC[C@@]1([C@H](O)Cl)CO1
barrier: 67 kcal/mol
reaction energy: -7 kcal/mol